Calculated reaction path (electronic energies, gas phase; ±0.6 kcal/mol)

CCS/C(=C/CF)CC → C=C.CCC(=S)CCF (loss of ethylene)

Reactant (Å):
C 2.483 -0.912 1.006
C 1.936 -1.395 -0.324
S 1.257 -0.069 -1.351
C -0.091 0.521 -0.370
C -0.264 1.852 -0.328
C -1.424 2.570 0.267
F -2.148 3.203 -0.745
C -1.015 -0.502 0.232
C -1.765 -1.311 -0.822
H 3.257 -0.162 0.850
H 1.698 -0.459 1.612
H 2.910 -1.742 1.569
H 2.730 -1.816 -0.941
H 1.187 -2.176 -0.193
H 0.482 2.482 -0.799
H -1.091 3.354 0.947
H -2.111 1.912 0.790
H -1.725 -0.008 0.891
H -0.437 -1.176 0.867
H -2.381 -0.658 -1.438
H -1.073 -1.834 -1.480
H -2.413 -2.047 -0.347

Transition state (Å), 47.4 kcal/mol above it:
C 2.289 -0.169 0.986
C 2.411 -1.024 -0.114
S 0.850 -0.475 -1.775
C -0.272 0.153 -0.711
C 0.172 1.269 0.039
C -0.672 1.899 1.108
F -1.718 2.620 0.541
C -1.469 -0.650 -0.264
C -2.168 -1.397 -1.390
H 3.019 0.620 1.108
H 1.163 0.639 0.665
H 1.878 -0.571 1.905
H 3.207 -0.865 -0.823
H 2.039 -2.036 -0.043
H 0.807 1.959 -0.508
H -0.082 2.596 1.701
H -1.112 1.155 1.772
H -2.181 0.013 0.228
H -1.125 -1.366 0.493
H -2.544 -0.696 -2.135
H -1.484 -2.081 -1.888
H -3.010 -1.966 -1.001

Product (Å), at +19.0 kcal/mol:
C 2.576 -1.180 1.520
C 2.167 -1.602 0.325
S 0.290 0.353 -2.469
C -0.298 0.524 -0.967
C 0.221 1.610 -0.055
C -0.855 2.369 0.690
F -1.728 2.957 -0.214
C -1.346 -0.377 -0.372
C -1.712 -1.604 -1.184
H 3.199 -0.303 1.625
H 0.863 1.130 0.692
H 2.310 -1.705 2.427
H 2.435 -1.080 -0.582
H 1.550 -2.483 0.220
H 0.833 2.297 -0.634
H -0.413 3.163 1.289
H -1.444 1.721 1.337
H -2.236 0.241 -0.210
H -0.999 -0.662 0.627
H -2.076 -1.322 -2.169
H -0.848 -2.250 -1.329
H -2.490 -2.169 -0.673

Changing bonds at start, saddle and product (Å; atoms numbered as listed): C1–H11 1.09, 1.42, 2.99; C2–S3 1.81, 2.34, 3.89; C5–H11 3.60, 1.33, 1.10